Calculated reaction energies (electronic energies, gas phase; reactants and products apart; closed-shell steps only; ±3 kJ/mol)

reaction, reaction energy (kJ/mol)
C[C@@H]1O/C(=C/CO)C[C@H]1Cl >> C=CC(Cl)CC(=O)CCO  11
C[C@@H]1O/C(=C/CO)C[C@H]1Cl >> C=C1C[C@@H](Cl)[C@H](C)O1.C=O  79
C1=NC=NC12CO2 >> [C-]#[N+]C1(C=N)CO1  91
SC(CCl)C1=NCCC1 >> Cl/C=C/C1=NCCC1.S  81
SC(CCl)C1=NCCC1 >> C=C(/N=C\C)C(S)CCl  88
N/C(O)=C/SP.NOC(F)C=O >> NO[C@@H](F)[C@H](O)[C@H](SP)C(N)=O  -157